Addition, calculated (gas phase, electronic energies; relative to separate molecules; closed-shell steps only; from a machine-learned potential)

(barrier, reaction energy; kcal/mol)
C=CC(=C)C.OCC[SiH2]Cl → C/C=C(/C)COCC[SiH2]Cl: 54.8 ± 0.8, -13.3 ± 0.7
C=CC(=C)C.NC[SiH2]Cl → C=CC(C)(C)NC[SiH2]Cl: 56.9 ± 2.1, -15.4 ± 0.6
CC(=O)N[SiH2]Cl.c1c[nH]cn1 → O=C(CC1C=NCN1)N[SiH2]Cl: 66.5 ± 0.8, 6.7 ± 0.8
C=CC(=C)OC.C[SiH2]Cl → C=C(CCC[SiH2]Cl)OC: 85.4 ± 0.7, -19.6 ± 0.6
BC.Cc1ccc([SiH2]Cl)cc1 → CB[C@H]1C=C(C)C=C[C@@H]1[SiH2]Cl: 20.3 ± 0.8, -0.5 ± 0.8
BO.Cl[SiH2]C1CCC1 → [BH3-][OH+][SiH](Cl)C1CCC1: 11.9 ± 0.6, -4.8 ± 0.6
CO[SiH2]Cl.c1ccncc1 → CO[Si@H](Cl)[C@H]1C=CCC=N1: 42.7 ± 0.7, -0.3 ± 0.7
C#[N+][O-].S[SiH2]Cl → O/N=C\[SiH](S)Cl: 27.5 ± 0.4, -40.1 ± 0.4
CC(=O)O.O=C[SiH2]Cl → C[C@H](O)O[Si@@H](Cl)C=O: 29.9 ± 0.6, -30.3 ± 0.6
C=C/C=C/OC.CC[SiH2]Cl → C/C=C/[C@H](OC)[Si@@H](Cl)CC: 48.6 ± 2.1, -23.5 ± 0.7
C=CC=C.COC(=O)[SiH2]Cl → C/C=C\CCOC(=O)[SiH2]Cl: 51.8 ± 2.1, -23.7 ± 0.7
COC[SiH2]Cl.Oc1ccccc1 → O[C@@H]1C=C[C@@H](COC[SiH2]Cl)C=C1: 78.6 ± 0.8, 12.6 ± 0.8
O=[O+][O-].O[SiH2]Cl → OOO[SiH](O)Cl: 16.1 ± 0.5, -82.7 ± 0.4
O=C[SiH2]Cl.Oc1ccccc1 → O=C1C=CC=C[C@H]1[C@H](O)[SiH2]Cl: 18.1 ± 0.8, -8.0 ± 0.8
C=C/C=C\OC.CC#C[SiH2]Cl → CC#C[Si@H](Cl)[C@H](C)/C=C\OC: 45.2 ± 2.1, -31.1 ± 0.8